Isomers by computed energy, kcal/mol (electronic energies, gas phase; best shapes found; ±0.5 kcal/mol)

C/C=C/C(N)C=O < C/C=C/C(O)C=N < N[C@H]1[C@H]2CCO[C@@H]12 < C=C[C@@H]1[C@H](N)[C@@H]1O
0.0, 3.4, 13.0, 18.3